Computed activation energies (electronic energies, gas phase; closed-shell steps only)

**CSC(=S)Cl**

| product | barrier (eV) | kind |
|---|---|---|
| C=[S+][C-](S)Cl | 2.21 ± 0.02 | [1,4] hydrogen shift |
| [CH2-][S+]1SC1Cl | 3.66 ± 0.09 |  |

**OC[C@H]1CNC[C@@H]1SS**

| product | barrier (eV) | kind |
|---|---|---|
| OCC1C[NH2+]C[C-]1SS | 2.93 ± 0.03 | hydrogen shift |
| C=C1CNCC1SS.O | 3.13 ± 0.03 | loss of water |
| OCC1CNCC1=S.S | 3.20 ± 0.09 | loss of hydrogen sulfide |
| C=O.SSC1CCNC1 | 4.07 ± 0.03 | loss of formaldehyde |
| C=NCC(CO)CSS | 4.52 ± 0.03 |  |
| C=NCC(CCO)SS | 4.64 ± 0.03 |  |
| O/C=C/CNCC=S.S | 4.89 ± 0.03 | loss of hydrogen sulfide |

**C=CCC#CCN**

| product | barrier (eV) | kind |
|---|---|---|
| CC1CC1=C=CN | 2.31 ± 0.02 |  |
| C=CC=C=[C-]C[NH3+] | 2.51 ± 0.02 | [1,5] hydrogen shift |
| C#C.C=C=CCN | 3.07 ± 0.02 | loss of acetylene |
| NCC1=CCC=C1 | 3.24 ± 0.02 |  |
| C1#CCNCCC1 | 3.32 ± 0.02 |  |
| C#CCC=C.C=N | 3.57 ± 0.02 |  |

**C=N[C@](O)(C[C@H](C)O)NP**

| product | barrier (eV) | kind |
|---|---|---|
| C=NC(=O)CC(C)O.NP | 1.75 ± 0.03 |  |
| C[C@H]1C[C@](O)(NP)NCO1 | 2.25 ± 0.03 |  |
| C=N.CC(O)C/C(O)=N/P | 2.29 ± 0.03 |  |
| C[C@H](O)C[C@@]1(O)NCPN1 | 2.89 ± 0.03 |  |
| C=CCC(O)(N=C)NP.O | 3.29 ± 0.03 | loss of water |
| C=NC(=O)NP.CC(C)O | 3.44 ± 0.03 |  |

**C#CN([SiH3])C(=C)CC**

| product | barrier (eV) | kind |
|---|---|---|
| CCC1=[N+]([SiH3])[C-]=CC1 | 1.88 ± 0.02 | ring closure (ring of 5) |
| C=C1CCC[C]N1[SiH3] | 2.63 ± 0.03 |  |
| C#CCC.C=C=N[SiH3] | 2.65 ± 0.02 |  |
| C=C=CC.C=C=N[SiH3] | 2.68 ± 0.02 |  |
| C=C1CCC(=C)N1[SiH3] | 3.31 ± 0.02 |  |

**C[C@H]1[C@H]2N[C@@]12C**

| product | barrier (eV) | kind |
|---|---|---|
| C/C=C/C(C)=N | 1.24 ± 0.02 |  |
| C/C=C(\C)C=N | 1.35 ± 0.02 |  |
| CC1=NCC1C | 2.25 ± 0.02 |  |
| C[C@H]1C=N[C@@H]1C | 2.37 ± 0.02 |  |